Lowest calculated barriers found (gas phase, electronic energies; relative to separate molecules; from a machine-learned potential)

# CC1C=NC1=C=O
- C/C=C/N=C=C=O: reaction energy 0.35 ± 0.02 eV; Ea = 1.68 ± 0.02 eV
- C=C/C=N\C#CO: reaction energy 0.82 ± 0.02 eV; Ea = 2.68 ± 0.02 eV
- CC1=CN=C1C=O: reaction energy 0.93 ± 0.02 eV; Ea = 3.12 ± 0.02 eV
- CC(=O)C1=NC=C1: reaction energy 0.85 ± 0.02 eV; Ea = 3.71 ± 0.02 eV

# CC#C[C@@]1(C)O[C@@H](C)[C@H]1O
- CC=C=C(C)OC(C)C=O: reaction energy -0.28 ± 0.02 eV; Ea = 1.57 ± 0.02 eV
- CC#C[C@@H](C)O[C@@H](C)C=O: reaction energy -0.18 ± 0.02 eV; Ea = 3.52 ± 0.02 eV
- CC#CC(C)(C=O)OCC: reaction energy -0.09 ± 0.02 eV; Ea = 3.69 ± 0.02 eV

# CC1=C(S)CO1.NC1=NOSS1
- C[C@@]1(N2OSSC2=N)OC[C@H]1S: reaction energy -0.73 ± 0.04 eV; Ea = 1.04 ± 0.04 eV
- C[C@@]1(N2OSS[C@@H]2N)OC=C1S: reaction energy -0.17 ± 0.04 eV; Ea = 2.29 ± 0.04 eV

# C=C(BC)CC.N#CC(O)CCl
- C=C(CC)B(C)/N=C\C(O)CCl: reaction energy -1.70 ± 0.04 eV; Ea = 0.56 ± 0.04 eV
- C/B=C(\CC)C/N=C/C(O)CCl: reaction energy 0.49 ± 0.04 eV; Ea = 2.26 ± 0.04 eV

# C=C/C=N\S
- C/C=C\N=S: reaction energy 0.51 ± 0.09 eV; Ea = 1.37 ± 0.02 eV
- C=C/C=[NH+]\[S-]: reaction energy 0.11 ± 0.02 eV; Ea = 2.18 ± 0.02 eV

# NSC1(C(=S)Cl)CC1
- NCCC(=S)C(=S)Cl: reaction energy -0.38 ± 0.02 eV; Ea = 2.02 ± 0.02 eV
- C=CC(SN)C(=S)Cl: reaction energy -0.11 ± 0.02 eV; Ea = 2.35 ± 0.03 eV
- N=[S+]C1(C([S-])Cl)CC1: reaction energy 1.96 ± 0.09 eV; Ea = 2.50 ± 0.09 eV
- NSC(=C=S)CCCl: reaction energy -0.09 ± 0.02 eV; Ea = 2.65 ± 0.02 eV